Calculated reaction energies (gas phase, no zero-point energy; products apart; closed-shell steps only)

Start: CCP1CC(=S)CC1N
1. CCP1C=CC(=S)C1.N; ΔE = 7.6 ± 0.6 kcal/mol
2. CCP1C[C@@]2(S)C[C@@H]1N2; ΔE = 16.1 ± 0.6 kcal/mol
3. C=C1CP(CC)C(N)S1; ΔE = 0.5 ± 0.6 kcal/mol
4. CCP1CC(S)=CC1N; ΔE = 1.9 ± 0.6 kcal/mol
5. CCPCC(=S)CC=N; ΔE = 17.9 ± 0.6 kcal/mol
6. CCP1(N)=CCC(=S)C1; ΔE = 13.7 ± 0.6 kcal/mol
7. CCP(C=N)CC(C)=S; ΔE = 13.8 ± 0.7 kcal/mol


Start: FC1OCNN=CS1
1. C=[NH+]/N=C\[S-].O=CF; ΔE = 7.1 ± 0.6 kcal/mol
2. [C-]#[N+]NCOC(F)S; ΔE = 26.7 ± 0.6 kcal/mol
3. FCOC/N=N/C=S; ΔE = 17.5 ± 0.6 kcal/mol


Start: C1=CC(C2CC2)CC1
1. C/C=C/C1C=CCC1; ΔE = -7.4 ± 0.3 kcal/mol
2. C=C(C)C1C=CCC1; ΔE = -8.3 ± 0.3 kcal/mol
3. C=CCC1C=CCC1; ΔE = -5.5 ± 0.3 kcal/mol
4. C1=CC1.C1=CCCC1; ΔE = 52.1 ± 0.3 kcal/mol
5. CC/C=C1\C=CCC1; ΔE = -11.9 ± 0.3 kcal/mol
6. C1=CCC=C1.C1CC1; ΔE = 20.3 ± 0.3 kcal/mol


Start: C1=CCCC1
1. C1=CCC=C1.[H][H]; ΔE = 30.7 ± 0.2 kcal/mol


Start: C=CO[C@@H](N)[C@H](C)C#N
1. CC(C#N)C=N.CC=O; ΔE = 9.2 ± 0.6 kcal/mol
2. C/C(C#N)=C\N.CC=O; ΔE = 4.1 ± 0.6 kcal/mol
3. C=COC=N.CC=C=N; ΔE = 43.1 ± 0.6 kcal/mol
4. C=CO/C=C(/C)C#N.N; ΔE = 19.7 ± 0.6 kcal/mol


Start: O=C/C=[O+]\[O-]
1. O=CC1OO1; ΔE = -24.9 ± 0.3 kcal/mol
2. O1O[C@H]2O[C@@H]12; ΔE = 1.3 ± 0.2 kcal/mol
3. O=C=COO; ΔE = -19.4 ± 0.3 kcal/mol